Calculated reactions, lowest barriers found (gas phase, electronic energies; reactants and products apart)

Reactant: CC(=O)NCC(=O)F.NN
Product: CC(=O)NCC(O)(F)NN
Barrier: 131 ± 3 kJ/mol
Reaction energy: -56 ± 3 kJ/mol

Reactant: CC(=O)NCC(=O)F.NN
Product: CC(=O)NN.NCC(=O)F
Barrier: 197 ± 3 kJ/mol
Reaction energy: -13 ± 3 kJ/mol

Reactant: CC(=O)CCC(=O)F.[N-]=[N+]=N
Product: CC(O)(CCC(=O)F)N=[N+]=[N-]
Barrier: 88 ± 3 kJ/mol
Reaction energy: -36 ± 3 kJ/mol

Reactant: CC(=O)CCC(=O)F.[N-]=[N+]=N
Product: CC1(CCC(=O)F)NN=NO1
Barrier: 105 ± 3 kJ/mol
Reaction energy: 31 ± 3 kJ/mol

Reactant: CC(=O)CCC(=O)F.[N-]=[N+]=N
Product: CC(=O)CCC1(F)NN=NO1
Barrier: 118 ± 3 kJ/mol
Reaction energy: 51 ± 3 kJ/mol

Reactant: CC(=O)CCC(=O)F.[N-]=[N+]=N
Product: CC(=O)CCC(O)(F)N=[N+]=[N-]
Barrier: 127 ± 3 kJ/mol
Reaction energy: -18 ± 3 kJ/mol

Reactant: CC(=O)CCC(=O)F.[N-]=[N+]=N
Product: CC1(CCC(=O)F)N=NNO1
Barrier: 162 ± 3 kJ/mol
Reaction energy: 89 ± 3 kJ/mol

Reactant: O=C(F)CCl.[N-]=[N+]=N
Product: FC1(CCl)NN=NO1
Barrier: 110 ± 2 kJ/mol
Reaction energy: 35 ± 2 kJ/mol

Reactant: O=C(F)CCl.[N-]=[N+]=N
Product: [N-]=[N+]=NC(O)(F)CCl
Barrier: 125 ± 2 kJ/mol
Reaction energy: -31 ± 2 kJ/mol

Reactant: O=C(F)CCl.[N-]=[N+]=N
Product: F.[N-]=[N+]=NC(=O)CCl
Barrier: 149 ± 2 kJ/mol
Reaction energy: -16 ± 2 kJ/mol

Reactant: O=C(F)CCl.[N-]=[N+]=N
Product: [N-]=[N+]=NOC(F)CCl
Barrier: 291 ± 2 kJ/mol
Reaction energy: 177 ± 2 kJ/mol

Reactant: Br.O=C(F)CS
Product: F.O=C(Br)CS
Barrier: 107 ± 2 kJ/mol
Reaction energy: 4 ± 2 kJ/mol

Reactant: Br.O=C(F)CS
Product: OC(F)(Br)CS
Barrier: 116 ± 2 kJ/mol
Reaction energy: -9 ± 2 kJ/mol

Reactant: Br.O=C(F)Cc1ccncc1
Product: F.O=C(Br)Cc1ccncc1
Barrier: 110 ± 3 kJ/mol
Reaction energy: 6 ± 3 kJ/mol

Reactant: Br.O=C(F)Cc1ccncc1
Product: OC(F)(Br)Cc1ccncc1
Barrier: 124 ± 3 kJ/mol
Reaction energy: -8 ± 3 kJ/mol

Reactant: Br.COCCC(=O)F
Product: COCCC(=O)Br.F
Barrier: 101 ± 2 kJ/mol
Reaction energy: 8 ± 2 kJ/mol

Reactant: Br.COCCC(=O)F
Product: COCCC(O)(F)Br
Barrier: 120 ± 2 kJ/mol
Reaction energy: -7 ± 2 kJ/mol

Reactant: Br.O=C(F)Cc1cccs1
Product: F.O=C(Br)Cc1cccs1
Barrier: 125 ± 3 kJ/mol
Reaction energy: 6 ± 3 kJ/mol

Reactant: Br.O=C(F)Cc1cccs1
Product: O=C(F)C[C@@H]1C=C[C@@H](Br)S1
Barrier: 127 ± 3 kJ/mol
Reaction energy: 6 ± 3 kJ/mol

Reactant: Br.O=C(F)Cc1cccs1
Product: O=C(F)CC1=CC(Br)CS1
Barrier: 127 ± 3 kJ/mol
Reaction energy: -9 ± 3 kJ/mol

Reactant: Br.O=C(F)Cc1cccs1
Product: O=C(F)C[C@@H]1SC=C[C@H]1Br
Barrier: 130 ± 3 kJ/mol
Reaction energy: -6 ± 3 kJ/mol

Reactant: Br.O=C(F)Cc1cccs1
Product: O=C(F)CC1=CCC(Br)S1
Barrier: 152 ± 3 kJ/mol
Reaction energy: -1 ± 3 kJ/mol

Reactant: Br.O=C(F)CCc1ccccc1
Product: F.O=C(Br)CCc1ccccc1
Barrier: 100 ± 4 kJ/mol
Reaction energy: 7 ± 4 kJ/mol

Reactant: Br.O=C(F)CCc1ccccc1
Product: OC(F)(Br)CCc1ccccc1
Barrier: 129 ± 4 kJ/mol
Reaction energy: -3 ± 4 kJ/mol

Reactant: Br.O=C(F)CCc1ccccc1
Product: CCc1ccccc1.O=C(F)Br
Barrier: 299 ± 4 kJ/mol
Reaction energy: 50 ± 4 kJ/mol

Reactant: Br.O=C(F)CCc1ccccc1
Product: FC(CCc1ccccc1)OBr
Barrier: 384 ± 4 kJ/mol
Reaction energy: 149 ± 4 kJ/mol

Reactant: Br.O=C(F)Cc1ccc(C(F)(F)F)cc1
Product: O=C(F)C[C@]1(Br)C=C[C@H](C(F)(F)F)C=C1
Barrier: 167 ± 5 kJ/mol
Reaction energy: 57 ± 4 kJ/mol

Reactant: Br.O=C(F)Cc1ccc(C(F)(F)F)cc1
Product: O=C(F)CC1=CC=C(C(F)(F)F)CC1Br
Barrier: 190 ± 5 kJ/mol
Reaction energy: 34 ± 5 kJ/mol

Reactant: Br.O=C(F)Cc1ccc(C(F)(F)F)cc1
Product: O=C(F)CC1(Br)C=CC(C(F)(F)F)=CC1
Barrier: 191 ± 5 kJ/mol
Reaction energy: 55 ± 5 kJ/mol

Reactant: Br.O=C(F)Cc1ccc(C(F)(F)F)cc1
Product: O=C(F)C[C@H]1C=C[C@@](Br)(C(F)(F)F)C=C1
Barrier: 192 ± 5 kJ/mol
Reaction energy: 63 ± 4 kJ/mol

Reactant: Br.O=C(F)Cc1ccc(C(F)(F)F)cc1
Product: O=C(F)CC1=C[C@@H](Br)[C@H](C(F)(F)F)C=C1
Barrier: 198 ± 5 kJ/mol
Reaction energy: 53 ± 4 kJ/mol

Reactant: Br.O=C(F)Cc1ccc(C(F)(F)F)cc1
Product: O=C(F)C[C@@H]1C=CC(C(F)(F)F)=C[C@H]1Br
Barrier: 204 ± 5 kJ/mol
Reaction energy: 52 ± 4 kJ/mol

Reactant: Br.O=C(F)Cc1ccc(C(F)(F)F)cc1
Product: O=C(F)CC1=CCC(Br)(C(F)(F)F)C=C1
Barrier: 211 ± 5 kJ/mol
Reaction energy: 58 ± 5 kJ/mol

Reactant: Br.O=C(F)CC1CO1
Product: F.O=C(Br)CC1CO1
Barrier: 112 ± 2 kJ/mol
Reaction energy: 9 ± 2 kJ/mol

Reactant: Br.O=C(F)CC1CO1
Product: O[C@@](F)(Br)C[C@@H]1CO1
Barrier: 144 ± 2 kJ/mol
Reaction energy: -4 ± 2 kJ/mol

Reactant: Br.O=C(F)CC1CO1
Product: Br.CO/C=C\C(=O)F
Barrier: 201 ± 2 kJ/mol
Reaction energy: -19 ± 2 kJ/mol

Reactant: Br.COCC(=O)F
Product: COCC(=O)Br.F
Barrier: 115 ± 2 kJ/mol
Reaction energy: 4 ± 2 kJ/mol

Reactant: Br.COCC(=O)F
Product: COCC(O)(F)Br
Barrier: 128 ± 2 kJ/mol
Reaction energy: -2 ± 2 kJ/mol

Reactant: Br.COCC(=O)F
Product: CBr.O=C(F)CO
Barrier: 217 ± 2 kJ/mol
Reaction energy: -32 ± 2 kJ/mol

Reactant: Br.CC(=O)OCC(=O)F
Product: CC(=O)Br.O=C(F)CO
Barrier: 135 ± 3 kJ/mol
Reaction energy: 38 ± 3 kJ/mol

Reactant: Br.CC(=O)OCC(=O)F
Product: CC(=O)OCC(O)(F)Br
Barrier: 137 ± 3 kJ/mol
Reaction energy: -1 ± 3 kJ/mol

Reactant: Br.CC(=O)OCC(=O)F
Product: CC(=O)OCBr.O=CF
Barrier: 319 ± 3 kJ/mol
Reaction energy: 38 ± 3 kJ/mol

Reactant: Br.CC(=O)OCC(=O)F
Product: C.O=C(F)COC(=O)Br
Barrier: 324 ± 3 kJ/mol
Reaction energy: 32 ± 3 kJ/mol